Easiest reactions found, calculated (gas phase, no zero-point energy; products apart; from a machine-learned potential, ±0.5 kcal/mol)

C=NC1(F)CCC1
1. C=NC1=CCC1.F; reaction energy 20.9 kcal/mol, barrier 52.6 kcal/mol  (loss of hydrogen fluoride)
2. C=N.FC1=CCC1; reaction energy 32.5 kcal/mol, barrier 76.1 kcal/mol